Substituent effects on [R]C(C)OS(C)(=O)=O, computed (gas phase, electronic energies; products apart; lowest routes found; ±0.03 eV)

R = methylthio: CSC(C)OS(C)(=O)=O → C=CSC.CS(=O)(=O)O

| R | barrier (eV) | reaction energy (eV) |
|---|---|---|
| hydroxymethyl | 1.96 | 0.96 |
| methylthio | 1.39 | 0.73 |
| trimethylsilyl | 1.74 | 0.68 |
| oxiranyl | 1.84 | 0.82 |
| isopropyl | 1.82 | 0.86 |
| tert-butyl | 1.83 | 0.85 |
| formyl | 1.90 | 0.63 |